Easiest reactions found, calculated (electronic energies, gas phase; relative to separate molecules; machine-learned potential, ±0.8 kcal/mol)

{"reactant": "CC1(Br)C=N1.CS/C(C)=N\\O", "reactions_kcal_mol": [{"product": "CS[C@@](C)(N=O)[C@H]1N[C@@]1(C)Br", "barrier": 40.7, "reaction_energy": -12.5, "type": "addition"}]}